Isomers, calculated energies in kcal/mol (electronic energies, gas phase; best shapes found; from a machine-learned potential, ±0.5 kcal/mol)

CC(=O)/C=C/C(C)=O < CC(=O)C/C=C\C=O < CC(=O)/C=C/C1CO1 < CC(=O)C=C=CCO < C=C(O)/C=C/C1CO1 < C/C(O)=C/C=C1/CO1 < CC(O)=C=CC1CO1 < C/C(O)=C/[C@@H]1[C@@H]2O[C@H]12
0, 7, 28, 29, 38, 44, 54, 70

C=C1CCC(C#N)(C(C)=O)O1 < C#CCCC(O)(C#N)C(C)=O < C#CCCC(O)(C#N)C(=C)O < CC(=O)C1(O)CC=C=CC1=N ≈ C#CCC[C@]1(C#N)O[C@@]1(C)O
0, 23, 37, 41, 41

N/C=C\C(=O)CCF < N=C/C=C(\O)CCF < N=CCC(=O)CCF < N/C=C\C(O)=C\CF < NC=C=C(O)CCF
0, 6, 11, 16, 36

C=C1CC(C#N)(Cc2cccs2)O1 < C#CCC(O)(C#N)Cc1cccs1 < C=C=CN=C=C(O)Cc1cccs1 < C#CCC(O)=C=NC1C=CSC1=C
0, 7, 44, 63

CC1CC(=O)CCO1 < CCC1OCCC1=O < C/C=C/C(=O)CCO < C/C=C/C(O)=C/CO < C=C/C=C(/O)CCO
0, 4, 10, 19, 21

C[C@H](Br)[C@H](Cl)C(=N)CN < CC(Br)/C(Cl)=C(\N)CN < C[C@H](Br)[C@@H](Cl)[C@]1(N)CN1
0, 1, 13

CP(C)/C=C/C(=O)COC(F)(F)F < CP(C)/C=C/C(O)=C\OC(F)(F)F < CP(C)C=C=C(O)COC(F)(F)F < CP(C)C1C=C(COC(F)(F)F)O1
0, 10, 24, 27

CC/C=C1/C=NO1 < C#C/C=N\OCC < CCC=C=C=NO ≈ CCC=C=CN=O < CC1C=C1/C=N\O
0, 11, 14, 14, 19

CC1OC(=O)CC1=O < O=C1CCOC(=O)C1 ≈ C=C/C(O)=C/C(=O)O < C=CC(=O)CC(=O)O < C=C=C(O)CC(=O)O < C=C(O)OCC=C=O
0, 3, 3, 8, 33, 46

CC(F)(CP)CS ≈ CC(F)(S)CCP < CCC(F)(S)CP
0, 0, 1